Lowest calculated barriers found (gas phase, electronic energies; relative to separate molecules; products apart, ions in contact; closed-shell steps only)

reaction, barrier, reaction energy (kcal/mol)
C/C(O)=C1\NOCO1 >> C=O.CC(=O)C(=N)O  17.9 ± 0.6  -38.7 ± 0.6
C/C(O)=C1\NOCO1 >> C=O.CC1(O)NC1=O  30.1 ± 0.6  -5.9 ± 0.6
NC(O)(CO)C(=O)O >> O.[NH2+]=C(CO)C(=O)[O-]  30.4 ± 0.6  27.6 ± 0.6
NC(O)(CO)C(=O)O >> C=O.NC(O)=C(O)O  53.4 ± 0.6  49.1 ± 0.6
NC(O)(CO)C(=O)O >> NC(=O)CO.O.[C-]#[O+]  56.6 ± 0.6  12.1 ± 0.6
NC(O)(CO)C(=O)O >> NC1(CO)OC1(O)O  56.7 ± 0.6  30.1 ± 0.6
NC(O)(CO)C(=O)O >> NC1(O)COC1(O)O  60.3 ± 0.6  20.8 ± 0.6
NC(O)(CO)C(=O)O >> N=C(CO)C(=O)O.O  60.5 ± 0.6  14.5 ± 0.6
NC(O)(CO)C(=O)O >> N/C(=C\O)C(=O)O.O  62.5 ± 0.6  7.9 ± 0.6
COP(OC)OCOc1ccccc1 >> C=O.COPOCOc1ccccc1  80.0 ± 1.0  43.1 ± 1.0
COP(OC)OCOc1ccccc1 >> COP(OC)OC=O.c1ccccc1  97.3 ± 1.0  -6.2 ± 1.0
COC(=O)S.COC1C[SiH2]1 >> CO[C@H]1C[SiH2]O[C@]1(S)OC  26.3 ± 0.7  -57.5 ± 0.7
COC(=O)S.COC1C[SiH2]1 >> CO[SiH2]CC(OC)C(=O)S  34.6 ± 0.7  -61.6 ± 0.7
COC(=O)S.COC1C[SiH2]1 >> COC(=O)C(C[SiH2]S)OC  39.0 ± 0.8  -62.5 ± 0.7
COC(=O)S.COC1C[SiH2]1 >> COC(=O)CC(OC)[SiH2]S  46.3 ± 0.8  -59.6 ± 0.7
C/C=C([SiH3])/C=N/CF >> CC1C([SiH3])=CN1CF  44.2 ± 0.6  15.6 ± 0.6
C[C@H]1O[C@@H]2C(=O)[C@@H]2S1 >> C/C=[S+]\C=C(/[O-])C=O  45.2 ± 0.6  -3.2 ± 0.6
C=CN=C=NC(Br)SC >> CSC(Br)/N=C1\CC=N1  38.9 ± 0.7  8.1 ± 0.6
C=CN=C=NC(Br)SC >> C=C/N=C/N=C\Br.C=S  48.2 ± 0.6  27.6 ± 0.6
C=CN=C=NC(Br)SC >> CSC(Br)C/C=N\C#N  51.3 ± 2.1  -14.2 ± 0.6
C=CN=C=NC(Br)SC >> C=C/N=C\N=C\Br.C=S  53.6 ± 0.6  29.3 ± 0.6
C=CN=C=NC(Br)SC >> C/[S+]=C\Br.C=CN=C=[N-]  55.4 ± 2.1  53.7 ± 2.1
COCCC(N)(O)CO >> COCCC(=O)CO.N  38.9 ± 0.6  6.3 ± 0.6
COCCC(N)(O)CO >> COCCC(=N)CO.O  53.4 ± 0.6  11.8 ± 0.6
COCCC(N)(O)CO >> COC/C=C(/N)CO.O  62.8 ± 0.6  17.7 ± 0.6
COCCC(N)(O)CO >> CCOC.NC(=O)CO  78.2 ± 0.7  -2.3 ± 0.6
COCCC(N)(O)CO >> CO.COCCC(N)=O  81.4 ± 0.7  0.0 ± 0.6
COCCC(N)(O)CO >> CCOC.N=C(O)CO  99.5 ± 0.6  10.5 ± 0.6